Isomers, calculated energies in kcal/mol (gas phase, no zero-point energy; best shapes found; ±0.6 kcal/mol)

| isomer | energy |
|---|---|
| CCC(=N)C1NCNCO1 | 0.0 |
| C/C=C(\N)C1NCNCO1 | 1.6 |
| CC[C@]1(N)[C@H]2NCN1CO2 | 2.7 |
| C/C=C(N)/C=N/CNCO | 7.8 |
| C=NCNC(O)/C(N)=C/C | 15.8 |
| C=NC(OCN)/C(N)=C/C | 16.9 |
| C=C/C(N)=C/OCNCN | 17.1 |
| [CH]NCNC(O)/C(N)=C/C | 47.2 |

| isomer | energy |
|---|---|
| CC1=C(C=O)C(C)OC1 | 0.0 |
| C[C@@H]1CO[C@H]2C[C@@]12C=O | 13.9 |
| C=C(C)[C@@]1(C=O)C[C@H]1O | 20.7 |
| CC1=C2[C@H](O)C[C@@H]2OC1 | 30.4 |

| isomer | energy |
|---|---|
| C=C(C)/C(F)=C(/O)C=O | 0.0 |
| CC(C)=C(F)C(=O)C=O | 0.3 |
| CC1=C(F)C(O)(C=O)C1 | 8.8 |
| C[C@H]1C[C@]2(C=O)O[C@]12F | 22.0 |
| CC1=C[C@]2(O)CO[C@]12F | 26.6 |
| C=C1C[C@]2(O)[C@H](O)[C@]12F | 35.7 |
| CC1=C[C@]2(O)[C@H](O)[C@]12F | 48.4 |

| isomer | energy |
|---|---|
| C=NCNC(C)(O)F | 0.0 |
| CN1CNC(C)(F)O1 | 26.6 |
| C/C(F)=N/CN(C)O | 35.5 |